Calculated reaction energies (gas phase, no zero-point energy; reactants and products apart; machine-learned potential, ±0.5 kcal/mol)

reactant: N#C[CH:1](CCl)C[NH2:2]
product: N#C[C-:1](CCl)C[NH3+:2]
bonds: broken C1-H3; formed N2-H3
reaction energy: 43.3 kcal/mol

reactant: ClC[CH:1](C#[N:4])[CH2:2][NH2:3]
product: ClC[CH:1]=C=[NH:4].[CH2:2]=[NH:3]
bonds: broken C1-C2, N3-H5; formed N4-H5
reaction energy: 48.5 kcal/mol

reactant: N#C[CH:2](CN)[CH2:1][Cl:3]
product: N#C[C:2](CN)=[CH2:1].[ClH:3]
bonds: broken C1-Cl3, C2-H4; formed Cl3-H4
reaction energy: 15.9 kcal/mol

reactant: ClCC(C[NH2:1])[C:2]#[N:3]
product: ClCC1C[NH:1][C:2]1=[NH:3]
bonds: broken N1-H4; formed N1-C2, N3-H4
reaction energy: 12.9 kcal/mol

reactant: NC[CH:1](C#[N:2])CCl
product: NC[C:1](=C=[NH:2])CCl
bonds: broken C1-H3; formed N2-H3
reaction energy: 24.4 kcal/mol

reactant: NC(C=[CH2:1])=[O:2].[SiH4:3]
product: N/C(=C/[CH3:1])[O:2][SiH3:3]
bonds: broken Si3-H4; formed C1-H4, O2-Si3
reaction energy: -29.2 kcal/mol

reactant: NC(C=[CH2:1])=[O:2].[SiH4:3]
product: N/C(=C/[CH2:1][SiH3:3])[OH:2]
bonds: broken Si3-H4; formed C1-Si3, O2-H4
reaction energy: -7.7 kcal/mol

reactant: NC(=O)[CH:2]=[CH2:1].[SiH4:3]
product: NC(=O)[CH:2]([CH3:1])[SiH3:3]
bonds: broken Si3-H4; formed C1-H4, C2-Si3
reaction energy: -31.0 kcal/mol

reactant: C=CC(=O)[NH2:1].[SiH4:2]
product: C=CC(=O)[NH:1][SiH3:2].[H:3][H:4]
bonds: broken N1-H3, Si2-H4; formed N1-Si2, H3-H4
reaction energy: -8.6 kcal/mol

reactant: NC1=C=[CH:1][C:2](C(Cl)=C=O)=[N:3][O:4]1
product: NC(C#[CH:1])=[O:4].O=C=C(Cl)[C:2]#[N:3]
bonds: broken C1-C2, N3-O4
reaction energy: -35.3 kcal/mol

reactant: O=C=C(Cl)C1=NOC([NH2:1])=[C:2]=C1
product: O=C=C(Cl)c1c[cH:2]c(=[NH:1])on1
bonds: broken N1-H3; formed C2-H3
reaction energy: -38.2 kcal/mol

reactant: N[C:1]1=C=CC(C(Cl)=C=O)=N[O:2]1
product: N[C:1]#C/C=C(\N=[O:2])C(Cl)=C=O
bonds: broken C1-O2
reaction energy: 15.1 kcal/mol